[1,2] shift of a group, calculated (gas phase, no zero-point energy; closed-shell steps only; from a machine-learned potential)

barrier, reaction energy in kJ/mol
O=NC1(Cl)CNC1 → [O-][N+]1=C(Cl)CNC1: 210 ± 9, -103 ± 2
CC1(C#N)SON1O → CC1(C#N)N(O)S1=O: 54 ± 9, -129 ± 2
C=C(F)PC(C)OC → C=C(F)[PH](=CC)OC: 268 ± 2, 43 ± 2
C1=CSCPC1 → C=[PH]1CC=CS1: 244 ± 2, 83 ± 2
COC(O)(Cl)C#CCl → CO/C(O)=C(\Cl)[C]Cl: 178 ± 2, 104 ± 2
C=C1C=C(C)C(=O)SN1 → C=C1C=C(C)C(=O)[NH+]1[S-]: 128 ± 3, 82 ± 3
C/C(=[NH+]/[B-](F)(F)F)C(=O)O → CC(O)(C#[O+])N[B-](F)(F)F: 212 ± 3, 169 ± 3